Computed reactions, easiest found (gas phase, electronic energies; products apart; from a machine-learned potential)

# C=C/C=C(\C=O)CCO
- OCCC1=COCC=C1: Ea = 27.3 ± 0.4 kcal/mol, ΔE 0.4 ± 0.4 kcal/mol
- C/C=C\C(=C=O)CCO: Ea = 36.5 ± 0.4 kcal/mol, ΔE 3.3 ± 0.4 kcal/mol
- C=C/C=C1/CCOC1O: Ea = 42.3 ± 0.4 kcal/mol, ΔE -3.9 ± 0.4 kcal/mol
- C=C=C/C(=C\O)CCO: Ea = 43.9 ± 0.4 kcal/mol, ΔE 21.1 ± 0.4 kcal/mol
- O=CC1(CCO)C=CC1: Ea = 44.8 ± 0.4 kcal/mol, ΔE 12.9 ± 0.4 kcal/mol
- OCC[C@@]12C=CC[C@@H]1O2: Ea = 49.6 ± 2.0 kcal/mol, ΔE 5.3 ± 0.4 kcal/mol
- OCCC1=CO[C@@H]2C[C@H]12: Ea = 58.3 ± 2.0 kcal/mol, ΔE 12.0 ± 0.4 kcal/mol


# C=C/C=C(\C=O)C(F)(F)F
- FC(F)(F)C1=COCC=C1: Ea = 21.0 ± 0.7 kcal/mol, ΔE -4.2 ± 0.7 kcal/mol
- C/C=C\C(=C=O)C(F)(F)F: Ea = 33.8 ± 0.7 kcal/mol, ΔE 0.7 ± 0.7 kcal/mol
- O=CC1(C(F)(F)F)C=CC1: Ea = 45.2 ± 0.7 kcal/mol, ΔE 10.9 ± 0.7 kcal/mol
- FC(F)(F)C1=CO[C@@H]2C[C@H]12: Ea = 56.1 ± 2.1 kcal/mol, ΔE 7.6 ± 0.7 kcal/mol


# C#CCC(=O)/C=C\C=C
- C#CCC1=CC=CCO1: Ea = 24.2 ± 0.4 kcal/mol, ΔE -1.2 ± 0.4 kcal/mol
- C#CCC/C=C\C=C=O: Ea = 63.9 ± 0.4 kcal/mol, ΔE 4.0 ± 0.4 kcal/mol
- C#CC/C(O)=C/C1C=C1: Ea = 70.8 ± 0.4 kcal/mol, ΔE 44.9 ± 0.4 kcal/mol
- C=C=C.C=CC=C=C=O: Ea = 75.4 ± 0.4 kcal/mol, ΔE 41.6 ± 0.4 kcal/mol